Partners for N#CCCO: lowest computed barriers found (gas phase, electronic energies; reactants and products apart; closed-shell steps only; machine-learned potential, ±2 kJ/mol)

- hydroxyborane → BOCCC#N.O (barrier 49 kJ/mol, reaction energy -5 kJ/mol)
- formonitrile oxide → OCCc1ncno1 (barrier 60 kJ/mol, reaction energy -231 kJ/mol)
- nitrone → CN1CN=C(CCO)O1 (barrier 68 kJ/mol, reaction energy -109 kJ/mol)
- cyclopentadiene → OCCC1=N[C@@H]2C=C[C@H]1C2 (barrier 121 kJ/mol, reaction energy -23 kJ/mol)
- isoprene → CC1=CCN=C(CCO)C1 (barrier 139 kJ/mol, reaction energy -92 kJ/mol)
- trimethylamine → CN(C)C.N=C=CCO (barrier 144 kJ/mol, reaction energy +113 kJ/mol)
- silane → N#CCCO[SiH3].[H][H] (barrier 163 kJ/mol, reaction energy -66 kJ/mol)
- hydrogen fluoride → N=C(F)CCO (barrier 173 kJ/mol, reaction energy -12 kJ/mol)
- pyridine → OCCC1=N[C@@H]2C=C[C@H]1C=N2 (barrier 184 kJ/mol, reaction energy +61 kJ/mol)
- hydrogen sulfide → N=C(S)CCO (barrier 191 kJ/mol, reaction energy -34 kJ/mol)
- methanethiol → CSC(=N)CCO (barrier 199 kJ/mol, reaction energy -38 kJ/mol)
- trimethylphosphine → C.CP(C)OCCC#N (barrier 306 kJ/mol, reaction energy -44 kJ/mol)